Ring closure (ring of 5): 4 computed examples (electronic energies, gas phase; ±3 kJ/mol)

(reaction energy, barrier; kJ/mol)
N/C=C/C(Cl)=C(/O)N=S>>NC1C=C(Cl)C(O)=[N+]1[S-]  -83  27
C=C(CCCC)N(C)C#CC>>CCCCC1=[N+](C)[C-]=C(C)C1  +35  175
CSC(=S)C(C)OCN>>CS[C@@]1([S-])[NH2+]CO[C@@H]1C  +60  66
C/C=C/C=C(/C=N)N=O>>CC1C=CC(C=N)=[N+]1[O-]  -101  62